Computed activation energies (gas phase, electronic energies; closed-shell steps only; machine-learned potential)

**C=C/C=C/C(C)CO**

| product | barrier (kJ/mol) |
|---|---|
| C/C=C\C=C(\C)CO | 308 ± 1 |
| C/C=C\[C@H]1C[C@H]1CO | 313 ± 1 |
| C=CC[C@H]1OC[C@H]1C | 315 ± 1 |
| C=C[C@H]1C[C@H](C)CO1 | 321 ± 2 |

* * *

**CN/C(=C/S)C(C)=O**

| product | barrier (kJ/mol) |
|---|---|
| CN/C(C=S)=C(\C)O | 30 ± 2 |
| C/N=C(/CS)C(C)=O | 278 ± 2 |
| C=C(O)/C(=C\S)NC | 281 ± 2 |

* * *

**CN[C@]1(C(=O)F)C[C@H]1C**

| product | barrier (kJ/mol) |
|---|---|
| C/N=C1\CC1C.F.[C-]#[O+] | 262 ± 3 |
| CNC1=CC1C.F.[C-]#[O+] | 306 ± 3 |
| C=N.CC1C/C1=C(\O)F | 349 ± 3 |

* * *

**NCOC(N)=O**

| product | barrier (kJ/mol) |
|---|---|
| C=N.NC(=O)O | 115 ± 2 |
| N=C(O)OCN | 224 ± 2 |
| N=C=O.NCO | 238 ± 2 |

* * *

**N/C(Cl)=N\N=C=C=O**

| product | barrier (kJ/mol) |
|---|---|
| N#CC(=O)/N=C(/N)Cl | 98 ± 3 |

* * *

**C=C(Cl)C/C(C)=C/OC**

| product | barrier (kJ/mol) |
|---|---|
| C#CC/C(C)=C/OC.Cl | 294 ± 3 |
| COC1=C(C)CC(Cl)C1 | 461 ± 3 |

* * *

**NCC1=C=C(N)CCC1**

| product | barrier (kJ/mol) |
|---|---|
| N=C1C=C(CN)CCC1 | 118 ± 3 |
| NC1=CC2(CCC1)CN2 | 134 ± 3 |
| C=C.C=C(C#CN)CN | 237 ± 3 |

* * *

**C=C1CCC(=O)SP1**

| product | barrier (kJ/mol) |
|---|---|
| C=C(CCC=O)P=S | 186 ± 3 |
| P=C1CCC(=S)OC1 | 219 ± 3 |
| C=C1COC(=C)SP1 | 241 ± 3 |
| C=C1CCC2(O)SP12 | 254 ± 2 |
| C=C1CCC(=S)OP1 | 255 ± 2 |
| C=C(CC=C=O)PS | 269 ± 2 |
| CC1=PSC(=O)CC1 | 295 ± 9 |
| C=C1CC=C(O)SP1 | 301 ± 2 |
| C=C1CC(C=O)SP1 | 413 ± 2 |